Calculated reactions, lowest barriers found (gas phase, no zero-point energy; reactants and products apart; closed-shell steps only; from a machine-learned potential)

From NO/C=C(\Cl)CO

| product | barrier (kcal/mol) | reaction energy (kcal/mol) | kind |
|---|---|---|---|
| C=C(Cl)C(O)ON | 66.6 ± 0.5 | -6.5 ± 0.5 | [1,3] shift of a group |
| Cl.NOC=C=CO | 77.4 ± 0.5 | 29.0 ± 0.5 | loss of hydrogen chloride |
| C=O.NO/C=C\Cl | 78.3 ± 0.5 | 21.4 ± 0.5 | loss of formaldehyde |
| NOCC1(Cl)CO1 | 81.4 ± 0.5 | 12.8 ± 0.5 |  |


From C=CC#CN=N.CC1=NOSC1

| product | barrier (kcal/mol) | reaction energy (kcal/mol) | kind |
|---|---|---|---|
| CC12CC=C=C(N=N)N1OSC2 | 30.5 ± 0.8 | -8.2 ± 0.9 | [4+2] cycloaddition |
| C=CC1=C(N=N)C2(C)CSON12 | 33.2 ± 2.2 | -26.1 ± 0.8 | [2+2] cycloaddition |


From COC1=C[C@H]2[C@@H]1[C@]2(C)N

| product | barrier (kcal/mol) | reaction energy (kcal/mol) | kind |
|---|---|---|---|
| COC1=CC(C)(N)C=C1 | 31.9 ± 2.2 | -40.7 ± 0.6 | ring opening |
| C=C(N)C1C=C(OC)C1 | 50.6 ± 0.7 | -21.9 ± 0.6 |  |
| C=C(N)[C@H]1C=C[C@@H]1OC | 51.9 ± 0.6 | -14.4 ± 0.6 |  |
| COC1=CCC1C(C)=N | 61.0 ± 0.6 | -24.4 ± 0.6 |  |
| COC1C=C/C1=C(/C)N | 64.1 ± 0.7 | -14.9 ± 0.6 |  |
| COC1=CC(C(C)=N)C1 | 71.0 ± 0.6 | -25.4 ± 0.6 |  |


From C=COC#CC#COC

| product | barrier (kcal/mol) | reaction energy (kcal/mol) | kind |
|---|---|---|---|
| C#C.COC#CC=C=O | 45.5 ± 0.4 | 5.3 ± 0.4 | loss of acetylene |
| C=COC1=C=C=C1OC | 77.1 ± 0.4 | 43.6 ± 0.4 | ring closure (ring of 4) |
| C=COC=C=C=C1CO1 | 81.5 ± 0.4 | -4.2 ± 0.4 |  |